Computed reactions, easiest found (electronic energies, gas phase; reactants and products apart; from a machine-learned potential)

Reactions of O=C(F)C[N+](=O)[O-].[SiH4]
* F[SiH3].O=CC[N+](=O)[O-], barrier 35.2 ± 0.6 kcal/mol, energy change -34.2 ± 0.6 kcal/mol
* O=[N+]([O-])CC(F)O[SiH3], barrier 36.5 ± 0.6 kcal/mol, energy change -37.0 ± 0.6 kcal/mol
* O=C(F)C[NH+]([O-])O[SiH3], barrier 52.4 ± 0.6 kcal/mol, energy change -24.4 ± 0.6 kcal/mol

* * *

Reactions of C=C=C(Cl)ON1N=CO1.CS/C=C(\C)O
* C=C([C@@H](SC)C(C)=O)[C@H](Cl)ON1N=CO1, barrier 25.2 ± 1.1 kcal/mol, energy change -55.7 ± 1.1 kcal/mol

* * *

Reactions of CCC(=O)F.FB(F)F
* CCC(F)(F)OB(F)F, barrier 21.4 ± 0.7 kcal/mol, energy change 2.2 ± 0.6 kcal/mol

* * *

Reactions of CCCC(=O)F.Oc1ccccc1
* CCC[C@@](O)(F)[C@H]1C=CC=CC1=O, barrier 31.8 ± 0.9 kcal/mol, energy change 11.9 ± 0.9 kcal/mol
* CCCC(O)(F)Oc1ccccc1, barrier 39.5 ± 0.9 kcal/mol, energy change -3.3 ± 0.9 kcal/mol
* C[C@@H](CC(=O)F)[C@H]1C=C[C@H](O)C=C1, barrier 81.3 ± 0.9 kcal/mol, energy change 14.2 ± 0.9 kcal/mol

* * *

Reactions of C[C@@H](O)N1CC[C@H](N)CC1=O
* CC=O.NC1CCN=C(O)C1, barrier 26.1 ± 0.8 kcal/mol, energy change 25.6 ± 0.8 kcal/mol
* CC=O.NC1CCNC(=O)C1, barrier 56.4 ± 0.8 kcal/mol, energy change 15.5 ± 0.8 kcal/mol
* C.NC1CCN(C=O)C(=O)C1, barrier 84.8 ± 0.8 kcal/mol, energy change 3.6 ± 0.8 kcal/mol
* CC(=O)N(C/C=C/N)C(C)O, barrier 92.6 ± 2.2 kcal/mol, energy change 17.6 ± 0.8 kcal/mol

* * *

Reactions of O=C(F)CCl.[SiH4]
* F[SiH3].O=CCCl, barrier 36.4 ± 0.4 kcal/mol, energy change -32.4 ± 0.4 kcal/mol
* FC(CCl)O[SiH3], barrier 40.0 ± 0.4 kcal/mol, energy change -34.3 ± 0.4 kcal/mol

* * *

Reactions of S=C1CCNNC1
* C=C(S)CCN=N, barrier 35.7 ± 0.5 kcal/mol, energy change 11.7 ± 0.5 kcal/mol
* SC12CCNN1C2, barrier 48.2 ± 0.5 kcal/mol, energy change 16.0 ± 0.5 kcal/mol
* [S-]C1=CN[NH2+]CC1, barrier 54.2 ± 0.5 kcal/mol, energy change 37.4 ± 0.5 kcal/mol
* [S-]C1CC=[NH+]NC1, barrier 55.1 ± 0.5 kcal/mol, energy change 36.1 ± 0.5 kcal/mol
* SC1=CCNNC1, barrier 60.9 ± 0.5 kcal/mol, energy change 2.2 ± 0.5 kcal/mol
* SC1=CNNCC1, barrier 61.1 ± 0.5 kcal/mol, energy change -1.0 ± 0.5 kcal/mol
* C=NNCCC=S, barrier 67.4 ± 2.1 kcal/mol, energy change 13.8 ± 0.5 kcal/mol
* [S-][C@@]12C[NH2+]N[C@@H]1C2, barrier 74.3 ± 0.5 kcal/mol, energy change 51.1 ± 0.5 kcal/mol

* * *

Reactions of C=CC1=C([S-])C(=[NH2+])C1C
* C=CC1=C(S)C(=N)C1C, barrier 13.4 ± 0.7 kcal/mol, energy change -7.0 ± 0.6 kcal/mol
* C/C=C1/C(=S)C(=N)C1C, barrier 46.6 ± 0.7 kcal/mol, energy change -7.5 ± 0.7 kcal/mol
* C/C=C1/C(=S)C(N)=C1C, barrier 47.1 ± 0.6 kcal/mol, energy change -12.3 ± 0.6 kcal/mol
* C=CC1=C(/C(N)=C\C)S1, barrier 50.8 ± 2.1 kcal/mol, energy change 18.4 ± 0.7 kcal/mol
* C=C/C(CC)=C1\SC1=N, barrier 83.1 ± 0.6 kcal/mol, energy change 1.8 ± 0.6 kcal/mol

* * *

Reactions of CC(C)C(O)(O)PCN
* CC(C)C(=O)PCN.O, barrier 40.2 ± 0.6 kcal/mol, energy change 8.1 ± 0.6 kcal/mol
* CC(C)/C(O)=P\CN.O, barrier 54.9 ± 0.6 kcal/mol, energy change 18.0 ± 0.6 kcal/mol
* CC(C)C(=O)O.NCP, barrier 66.3 ± 0.7 kcal/mol, energy change 0.4 ± 0.6 kcal/mol
* CC(C)=C(O)PCN.O, barrier 70.3 ± 0.6 kcal/mol, energy change 15.7 ± 0.6 kcal/mol
* C=[PH](N)C(O)(O)C(C)C, barrier 81.2 ± 0.8 kcal/mol, energy change 13.9 ± 0.6 kcal/mol
* CCC.NCPC(=O)O, barrier 85.7 ± 0.6 kcal/mol, energy change 0.9 ± 0.6 kcal/mol

* * *

Reactions of BC.O=C(F)Cc1ccncc1
* CBC1CN=CC=C1CC(=O)F, barrier 14.9 ± 0.8 kcal/mol, energy change -2.4 ± 0.8 kcal/mol
* CBC1C=NCC=C1CC(=O)F, barrier 31.7 ± 0.8 kcal/mol, energy change -5.8 ± 0.8 kcal/mol

* * *

Reactions of O=C1CCCNC1F
* F.O=C1C=NCCC1, barrier 45.1 ± 0.6 kcal/mol, energy change 12.3 ± 0.6 kcal/mol
* O[C@@]12CCCN1[C@H]2F, barrier 72.4 ± 0.6 kcal/mol, energy change 27.0 ± 0.6 kcal/mol
* OC1=CCCNC1F, barrier 76.9 ± 0.6 kcal/mol, energy change 8.8 ± 0.6 kcal/mol
* C=CCNC(F)C=O, barrier 87.3 ± 0.6 kcal/mol, energy change 27.9 ± 0.6 kcal/mol
* O=CCCC/N=C/F, barrier 94.0 ± 2.1 kcal/mol, energy change 17.2 ± 0.6 kcal/mol
* C=NC(F)C(=O)CC, barrier 112.2 ± 0.6 kcal/mol, energy change 18.9 ± 0.6 kcal/mol

* * *

Reactions of O=C(F)C[SiH3].[SiH4]
* F[SiH3].O=CC[SiH3], barrier 38.7 ± 0.4 kcal/mol, energy change -29.8 ± 0.4 kcal/mol